Computed activation energies (gas phase, electronic energies; machine-learned potential, ±0.03 eV)

C=C1CCCSC1(O)CN
- C=C(CCCS)C(=O)CN: Ea = 2.10 eV
- C/C(CCC=S)=C(/O)CN: Ea = 2.34 eV
- CC1(C(=O)CN)CCCS1: Ea = 2.56 eV
- C=CCCCSC(=O)CN: Ea = 3.70 eV
- C=CCC(=C)C(O)(S)CN: Ea = 3.77 eV
- C=C1CCCSC1=O.CN: Ea = 3.81 eV  (loss of methylamine)